Calculated reactions (electronic energies, gas phase; closed-shell steps only; from a machine-learned potential)

reactant: CCCC(SCC[NH2:2])=[C:1]=S
product: CCCC1=[C:1]([S-])[NH2+:2]CCS1
bonds: formed C1-N2
barrier: 9.3 ± 0.7 kcal/mol

reactant: CCCC(=[C:1]=S)[S:2][CH2:3][CH2:4]N
product: CCCC([CH:1]=S)=[S:2].N[CH:4]=[CH2:3]
bonds: broken S2-C3, C4-H5; formed C1-H5
barrier: 34.8 ± 2.1 kcal/mol

reactant: CCCC(S[CH2:2]CN)=[C:1]=S
product: CCCC(/[S+]=[CH:2]\CN)=[CH:1]\[S-]
bonds: broken C2-H3; formed C1-H3
barrier: 39.4 ± 0.7 kcal/mol

reactant: CCCC(S[CH2:2]CN)=[C:1]=S
product: CCCC(/[S+]=[CH:2]/CN)=[CH:1]\[S-]
bonds: broken C2-H3; formed C1-H3
barrier: 40.9 ± 0.7 kcal/mol

reactant: CCC[C:1](=C=S)[S:2][CH2:3]CN
product: CCC[CH:1]=C=S.NC[CH:3]=[S:2]
bonds: broken C1-S2, C3-H4; formed C1-H4
barrier: 72.6 ± 2.1 kcal/mol

reactant: CC/C(=[C:3](/N)C[C:2]#[CH:1])[CH3:4]
product: CCC([C:3]1(N)C[C:2]1=[CH2:1])=[CH2:4]
bonds: broken C4-H5; formed C1-H5, C2-C3
barrier: 55.6 ± 0.7 kcal/mol

reactant: C#C[CH2:1]/C(=C(/C)CC)[NH2:2]
product: C#C[CH-:1]/C(=C(/C)CC)[NH3+:2]
bonds: broken C1-H3; formed N2-H3
barrier: 66.4 ± 0.6 kcal/mol

reactant: C#C[CH2:1]/C(N)=C(/C)[CH2:2][CH3:3]
product: C#C/[CH:1]=C(/N)C(C)=[CH2:2].[CH4:3]
bonds: broken C1-H4, C2-C3; formed C3-H4
barrier: 77.4 ± 2.1 kcal/mol

reactant: FC1C2=[C:1](N1S)[CH2:2]2
product: FC1C(=[CH2:2])[C:1]N1S
bonds: broken C1-C2
barrier: 2.8 ± 0.5 kcal/mol

reactant: F[CH:1]1C2=C(C2)[N:2]1S
product: F/[CH:1]=C1\C\C1=[N:2]/S
bonds: broken C1-N2
barrier: 23.3 ± 0.5 kcal/mol

reactant: C/C(C(O[SiH3])=[CH2:1])=C(\C)[NH2:2]
product: CC(/C(C)=C(/O[SiH3])[CH3:1])=[NH:2]
bonds: broken N2-H3; formed C1-H3
barrier: 27.1 ± 0.6 kcal/mol

reactant: C/C(C(O[SiH3])=[CH2:1])=[C:2](\C)N
product: CC1=C(O[SiH3])[CH2:1][C:2]1(C)N
bonds: formed C1-C2
barrier: 49.9 ± 0.6 kcal/mol